Ring closure (ring of 3), calculated (electronic energies, gas phase)

barrier, reaction energy in kJ/mol
CC(=O)C([O-])C(N)=O | C[C@]1([O-])O[C@H]1C(N)=O | 38 ± 2 | 32 ± 2
O=CCC(=O)C([O-])CO | O=CC[C@]1([O-])O[C@H]1CO | 56 ± 2 | 44 ± 2
NC(=O)CC(=O)C[O-] | NC(=O)CC1([O-])CO1 | 10 ± 2 | 7 ± 2
C=C1[C]N=CC1 | C1=NC2=C(C1)C2 | 65 ± 9 | 1 ± 9
O=C(C[O-])CB(O)O | [O-]C1(CB(O)O)CO1 | 19 ± 2 | 14 ± 2
NCC(=O)C([O-])C(=O)O | NCC(=O)[C@H]1O[C@@]1([O-])O | 56 ± 3 | 54 ± 3